Calculated reactions, lowest barriers found (gas phase, electronic energies; relative to separate molecules; closed-shell steps only; ±0.9 kcal/mol)

**BrC1=CCCN1.SC1CCCS1**

| product | reaction energy (kcal/mol) | barrier (kcal/mol) | kind |
|---|---|---|---|
| S[C@@]1([C@@]2(Br)CCCN2)CCCS1 | -34 | 60 | addition |
| Br[C@@H]1NCC[C@H]1S[C@@H]1CCCS1 | -28 | 69 | addition |